Isomers, calculated energies in kJ/mol (gas phase, no zero-point energy; best shapes found; from a machine-learned potential, ±3 kJ/mol)

C=C1N=CC=CC1(C)F < CC1=NC=C[C@@H]2C[C@]12F < C=C1NC=C[C@@H]2C[C@]12F < C=C=N/C=C\C=C(/C)F
0, 25, 46, 107

---

CC[C@@H]1C[C@@H](S)OC[Si@@H]1S < CC[C@@]1(S)C[C@@H](S)OC[SiH2]1 < CCC(C)(S)[SiH2]COC=S < CCC(S)(CC=S)[SiH2]CO < CCC(S)(/C=C/S)[SiH2]CO < CCC(=S)[SiH2]COC(C)S < CCC(=S)CC(S)OC[SiH3]
0, 99, 119, 150, 152, 161, 179